Calculated reactions (gas phase, no zero-point energy; closed-shell steps only)

From C=C=CC(=O)C(C)(N)CO

| product | barrier (kcal/mol) |
|---|---|
| C=C1C=C([O-])C(C)(CO)[NH2+]1 | 19.9 ± 0.7 |
| C=C=C/C(O)=C(\C)N.C=O | 41.0 ± 0.7 |
| C=C[C@@H]1C(=O)[C@@](C)(N)[C@H]1O | 51.4 ± 2.1 |
| C=CC=C=O.CC(=N)CO | 60.0 ± 0.7 |
| C=C=CC(=O)C(C)N.C=O | 83.7 ± 0.7 |

* * *

From CC(N)(O)N1CNCO1

| product | barrier (kcal/mol) |
|---|---|
| CC(=N)N1CNCO1.O | 39.1 ± 0.6 |
| C1NCON1.CC(N)=O | 40.6 ± 0.6 |
| CC(=O)N1CNCO1.N | 46.5 ± 0.6 |
| CN(CNCO)C(N)=O | 58.3 ± 0.6 |

* * *

From C[C@@](F)(PF)[C@@H](N)Cl

| product | barrier (kcal/mol) |
|---|---|
| CC(F)(C=N)PF.Cl | 25.1 ± 0.6 |
| C/C(F)=C/N.FPCl | 39.6 ± 0.7 |
| C/C(=P/F)C(N)Cl.F | 56.0 ± 0.6 |
| C/C(PF)=C(/N)Cl.F | 61.6 ± 0.6 |
| C/C(F)=C\Cl.NPF | 84.7 ± 0.6 |

* * *

From NC1=CC(Br)C1

| product | barrier (kcal/mol) |
|---|---|
| C=C(N)/C=C/Br | 33.1 ± 0.4 |
| CC(Br)C=C=N | 92.9 ± 0.4 |

* * *

From COC(Br)(OC)C(=N)N

| product | barrier (kcal/mol) |
|---|---|
| CBr.COC(=O)C(=N)N | 57.5 ± 0.7 |
| CNC(N)(Br)C(=O)OC | 66.0 ± 0.7 |
| COC.N=C(N)C(=O)Br | 66.2 ± 0.6 |
| COC(Br)(C#N)OC.N | 68.4 ± 0.6 |

* * *

From C=CN(O)C=C

| product | barrier (kcal/mol) |
|---|---|
| C=CN1CC1O | 57.8 ± 2.1 |
| OC1CCC=N1 | 58.6 ± 2.1 |
| ON1[C@@H]2CC[C@@H]21 | 59.1 ± 0.5 |
| C#C.C/C=N\O | 68.2 ± 0.5 |
| C=CN1OC1C | 68.3 ± 0.4 |